Lowest calculated barriers found (electronic energies, gas phase; products apart)

Start: CO[C@@H]1C[C@H](Cl)N=C1C(C)=S

| product | barrier (kcal/mol) | reaction energy (kcal/mol) |
|---|---|---|
| C=O.CC(=S)C1=CCC(Cl)N1 | 51.3 ± 0.9 | 7.0 ± 0.8 |
| COC1C=CN=C1C(C)=S.Cl | 54.2 ± 0.8 | 18.9 ± 0.8 |
| C=C(S)C1=N[C@@H](Cl)C[C@H]1OC | 61.0 ± 0.8 | 1.8 ± 0.8 |
| CC(=S)C1=NC(Cl)C=C1.CO | 65.7 ± 0.8 | 13.4 ± 0.8 |
| COC1CC(Cl)=[NH+]/C1=C(\C)[S-] | 66.3 ± 0.8 | 17.9 ± 0.8 |
| C/[O+]=C1\C[C@H](Cl)N=C1[C@@H](C)[S-] | 79.4 ± 0.8 | 41.2 ± 2.1 |